Calculated reactions (gas phase, electronic energies; machine-learned potential)

Reactions of C=C(C)P(C)C(=N)NC

| product | barrier (kcal/mol) | kind |
|---|---|---|
| C=C(C)P(C)/C(N)=N\C | 46.7 ± 0.6 | [1,3] hydrogen shift |
| C=C1CC(N)(NC)P1C | 51.4 ± 0.6 |  |
| CN=C=N.CP=C(C)C | 54.9 ± 0.6 |  |
| C=C(C)P(C)C#N.CN | 61.5 ± 0.6 | loss of methylamine |
| C=C1CNC(NC)P1C | 68.6 ± 0.7 |  |
| C=C(C)PC.CN=C=N | 81.4 ± 0.7 |  |
| CN[C@@]12C[C@@](C)(N1)P2C | 85.3 ± 0.7 |  |

Reactions of BSC(C)(C#C)CC

| product | barrier (kcal/mol) | kind |
|---|---|---|
| C#CC1(C)CCBS1.[H][H] | 39.2 ± 0.6 | loss of hydrogen |

Reactions of FS[C@@H]1CC=C[C@H]1C[SiH3]

| product | barrier (kcal/mol) | kind |
|---|---|---|
| FS.[SiH3]CC1C=CC=C1 | 49.7 ± 0.7 |  |
| F[SiH2]C[C@@H]1C=CC[C@H]1S | 50.7 ± 2.1 |  |
| F.[SiH3]CC1C=CCC1=S | 53.4 ± 0.6 | loss of hydrogen fluoride |
| C=[SiH2].FSC1C=CCC1 | 65.7 ± 0.6 |  |
| F[C@H]1C[C@H]2S[C@@H]1[C@H]2C[SiH3] | 66.4 ± 2.1 |  |
| C[SiH3].FSC1C=CC=C1 | 74.2 ± 2.1 |  |

Reactions of C=C1CC1=C=C(C)OCO

| product | barrier (kcal/mol) | kind |
|---|---|---|
| C=C1C/C1=C\C(C)=O.C=O | 29.8 ± 0.5 | loss of formaldehyde |
| C=C1CC1=C=C(C)O.C=O | 52.0 ± 0.4 | loss of formaldehyde |